Calculated reactions (gas phase, electronic energies; machine-learned potential, ±0.7 kcal/mol)

C=C(C)C(Cl)(CC)CCN
- C=C(C)/C(=C\CN)CC.Cl: activation energy 50.7 kcal/mol
- CCC1(Cl)CCNC1(C)C: activation energy 51.0 kcal/mol
- C=C.CC(C)=C(Cl)CCN: activation energy 59.0 kcal/mol
- C=CC(Cl)(CC)C(=C)C.N: activation energy 67.3 kcal/mol
- C=C(C)C(C)(Cl)CC.C=N: activation energy 106.2 kcal/mol